Isomers, calculated energies in kcal/mol (gas phase, electronic energies; best shapes found)

| isomer | energy |
|---|---|
| CC1=CC(C)CC(=O)OC1=O | 0.0 |
| CC1=CC(C)=C(O)OC(=O)C1 | 9.5 ± 0.4 |
| CC(=C=O)[C@@H]1OC(=O)C[C@@H]1C | 12.6 ± 0.4 |
| CC(=C=O)/C=C(/C)CC(=O)O | 16.4 ± 0.4 |
| C/C(=C/C(C)C=C=O)C(=O)O | 19.5 ± 0.4 |
| C[C@@H]1CC(=O)OC(O)=C2C[C@@H]21 | 39.6 ± 0.5 |

---

| isomer | energy |
|---|---|
| NC1(N)CCC(Cl)C1=O | 0.0 |
| NC1(N)CC(Cl)CC1=O | 0.8 ± 0.6 |
| NC1(N)CCC(Cl)=C1O | 6.9 ± 0.6 |
| NC1(N)CCC1(Cl)C=O | 21.1 ± 0.7 |

---

| isomer | energy |
|---|---|
| C=C[C@H](C(C)=O)[C@@H](C)N | 0.0 |
| C[C@@H](N)[C@]1(C)C=CCO1 | 3.1 ± 0.6 |
| C[C@]12OCC[C@H]1C[C@H]2N | 5.7 ± 0.6 |
| C/C(N)=C(C)/C=C\CO | 8.4 ± 0.7 |
| C=C(/C=C\CO)C(C)N | 18.9 ± 0.6 |

---

| isomer | energy |
|---|---|
| CO[C@H]1C[C@H](Br)[C@H](N)[C@H]1N | 0.0 |
| CO[C@@H](CCBr)[C@H](N)C=N | 12.9 ± 0.7 |
| CO[C@@H]1[C@H](N)[C@@H](N)[C@H]1CBr | 17.6 ± 0.7 |

---

| isomer | energy |
|---|---|
| C=NS/C(=C/C)C(O)O | 0.0 |
| C=NOC(O)C(=S)CC | 21.5 ± 0.7 |
| C/C=C1/SN(C)OC1O | 28.7 ± 0.6 |

---

| isomer | energy |
|---|---|
| CC[C@@H]1C[C@]2(Cl)C[C@@]1(O)C=N2 | 0.0 |
| C=C(CC)C1(O)CN=C(Cl)C1 | 8.2 ± 0.8 |
| C=C(CC)C(=O)C/N=C(\C)Cl | 11.8 ± 0.8 |
| C=NC(Cl)CC(=O)C(=C)CC | 16.6 ± 0.8 |
| C=C(Cl)NCC(=O)C(=C)CC | 17.4 ± 0.8 |

---

| isomer | energy |
|---|---|
| CC[C@@]12C=N[C@@H](CCC1)C2 | 0.0 |
| CC[C@@]12C=N[C@@H](C1)[C@H](C)C2 | 6.1 ± 0.7 |
| C=CCC1(CC)CC=NC1 | 18.6 ± 0.7 |
| C=CC1(CCC)CC=NC1 | 19.7 ± 0.7 |
| C=CCC(/C=C\N=C)CC | 38.5 ± 0.7 |
| C=CCC1(CC)[CH-][NH+]=CC1 | 56.6 ± 0.7 |

---

| isomer | energy |
|---|---|
| C#CC(=O)C(=O)C=C | 0.0 |
| C#CC(=O)C1=CCO1 | 24.2 ± 0.3 |
| C#C/C(O)=C1/C=CO1 | 35.7 ± 0.3 |
| C=C1C(=O)C12C=CO2 | 46.2 ± 0.4 |